Lowest calculated barriers found (gas phase, no zero-point energy; reactants and products apart; closed-shell steps only)

From C#CNCN=S.CCCSPC
→ C=C(NCN=S)P(C)SCCC: barrier 169 ± 9 kJ/mol, ΔE -200 ± 9 kJ/mol  (addition)
→ CCCSPCC[C]NCN=S: barrier 227 ± 9 kJ/mol, ΔE -24 ± 9 kJ/mol  (addition)
→ CCC/C(=C\SPC)NCN=S: barrier 296 ± 9 kJ/mol, ΔE -197 ± 9 kJ/mol

From C=C(Cl)OCO.OCN1CC1S
→ C[C@@](Cl)(OCO)S[C@@H]1CN1CO: barrier 153 ± 4 kJ/mol, ΔE -116 ± 4 kJ/mol  (addition)
→ OCO[C@@H](Cl)C[C@H]1[C@H](S)N1CO: barrier 410 ± 4 kJ/mol, ΔE -133 ± 4 kJ/mol  (addition)

From Cl.FC(F)CCl
→ F.FC(Cl)CCl: barrier 232 ± 2 kJ/mol, ΔE 5 ± 2 kJ/mol
→ FC(F)C(Cl)Cl.[H][H]: barrier 458 ± 2 kJ/mol, ΔE 98 ± 2 kJ/mol

From C=NCN1[S+]2[CH-]C12F.OC/C=N\O
→ C=NCN1SCC1(F)OC/C=N\O: barrier 172 ± 4 kJ/mol, ΔE -115 ± 4 kJ/mol